Lowest calculated barriers found (electronic energies, gas phase; reactants and products apart; closed-shell steps only)

**C=C(O)/C=C\CO**
→ C/C(O)=C\C=C/O: Ea = 39.9 ± 0.3 kcal/mol   reaction energy -6.8 ± 0.3 kcal/mol
→ OCC1C=C(O)C1: Ea = 48.8 ± 0.3 kcal/mol   reaction energy 7.6 ± 0.3 kcal/mol
→ CC1(O)C=CCO1: Ea = 50.6 ± 0.3 kcal/mol   reaction energy -14.7 ± 0.3 kcal/mol
→ CC(=O)/C=C\CO: Ea = 56.4 ± 0.3 kcal/mol   reaction energy -11.2 ± 0.3 kcal/mol
→ O=C1CC1CCO: Ea = 60.3 ± 0.3 kcal/mol   reaction energy 15.3 ± 0.3 kcal/mol
→ C=C/C=C(/O)CO: Ea = 64.1 ± 0.3 kcal/mol   reaction energy -1.5 ± 0.3 kcal/mol
→ C=C(O)CC1CO1: Ea = 73.8 ± 0.3 kcal/mol   reaction energy 9.7 ± 0.3 kcal/mol
→ C=CC(=C)O.C=O: Ea = 74.8 ± 2.0 kcal/mol   reaction energy 18.6 ± 0.3 kcal/mol
→ C=C=CC(=C)O.O: Ea = 76.9 ± 0.3 kcal/mol   reaction energy 21.1 ± 0.3 kcal/mol
**C=N[C@H]1C(=N)C[C@@H]1SN**
→ C=N[C@@H]1[C@@H]2C[C@@]1(N)NS2: Ea = 63.5 ± 0.6 kcal/mol   reaction energy -0.4 ± 0.6 kcal/mol
→ NS[C@H]1C[C@@H]2NCN=C21: Ea = 67.2 ± 0.6 kcal/mol   reaction energy 2.2 ± 0.6 kcal/mol
→ C=N[C@@H](C#N)[C@H](C)SN: Ea = 84.0 ± 0.6 kcal/mol   reaction energy -18.0 ± 0.6 kcal/mol
→ C=NC1=C(N)CC1SN: Ea = 85.4 ± 0.7 kcal/mol   reaction energy -2.5 ± 0.6 kcal/mol
**C=C(Cl)CNC.NC(N)CS**
→ CNC[C@](C)(Cl)N[C@H](N)CS: Ea = 55.7 ± 0.8 kcal/mol   reaction energy -19.6 ± 0.8 kcal/mol
**CC[C@H](OC)C1([SiH3])[C@H](C)[C@H]1C**
→ CC[C@@H](C)C(=[SiH2])[C@H](CC)OC: Ea = 72.1 ± 2.1 kcal/mol   reaction energy 15.7 ± 0.8 kcal/mol
→ CCC(OC)=C1[C@H](C)[C@H]1C.[SiH4]: Ea = 82.8 ± 0.8 kcal/mol   reaction energy 34.8 ± 0.8 kcal/mol
**C=C1C[C@H]2C(C)=C2O[C@@H]1O**
→ C=C(C=O)CCC(C)=C=O: Ea = 33.7 ± 0.4 kcal/mol   reaction energy -44.6 ± 0.4 kcal/mol
**C=C=CC#C/C(=C/S)N=N**
→ C=C=CC=C=C=CS.N#N: Ea = 15.2 ± 0.7 kcal/mol   reaction energy -43.3 ± 0.7 kcal/mol
→ C=C1C=C=C=C(N=N)C1S: Ea = 55.5 ± 0.8 kcal/mol   reaction energy 20.8 ± 0.7 kcal/mol
**C#C[C@@H]1CC[C@H]([SiH3])CC1**
→ C1=C[C@@H]2CC[C@@H](CC2)[SiH2]1: Ea = 60.0 ± 0.6 kcal/mol   reaction energy -31.7 ± 0.6 kcal/mol
→ [SiH3]C=C1[C@@H]2CC[C@H]1CC2: Ea = 71.3 ± 0.7 kcal/mol   reaction energy -20.4 ± 0.6 kcal/mol
→ C#C.[SiH3]C1CC=CCC1: Ea = 112.0 ± 0.6 kcal/mol   reaction energy 27.6 ± 0.6 kcal/mol
→ C#CC1CCC[SiH2]CC1: Ea = 118.3 ± 2.1 kcal/mol   reaction energy -2.2 ± 0.6 kcal/mol
**C=CC(=N)OC.OC#Cc1ccon1**
→ CO/C(N)=C/Cc1conc1C#CO: Ea = 52.5 ± 1.0 kcal/mol   reaction energy -14.2 ± 1.0 kcal/mol